[1,5] hydrogen shift, calculated (electronic energies, gas phase; closed-shell steps only)

barrier, reaction energy in kcal/mol
BC1=NC=C(C)C1 → BC1C=C(C)C=N1: 23.5 ± 0.5, -0.9 ± 0.5
C/N=C1\CC(C)\C1=N/C=O → C/N=C1\CC(C)=C1/N=C\O: 32.7 ± 0.7, -8.7 ± 0.7
CC(=O)/C(C)=C(/Cl)CO → C/C(O)=C(C)/C(Cl)=C\O: 34.4 ± 0.6, 3.1 ± 0.6
C=C=C=C(O)C(C)(C)CSC → CC#CC(=O)C(C)(C)CSC: 44.2 ± 0.8, -17.4 ± 0.8
CC1=NPNCC1=C=O → CC1=C(C=O)CNP=N1: 47.8 ± 0.7, -10.8 ± 0.6
NC1=C(Br)CC=NC1=C1CC1 → Nc1c(Br)ccnc1C1CC1: 59.9 ± 0.8, -35.7 ± 0.8
COC/C(O)=C(C)/C(C)=C/O → CO/C=C(O)/C(C)=C(/C)CO: 64.9 ± 0.4, 2.0 ± 0.5
C1=C2COCC=C2N1 → C1=CC2=C(CN2)CO1: 71.3 ± 0.6, -7.0 ± 0.6
CSSCc1cccs1 → CSS/C=C1/C=CCS1: 96.1 ± 0.6, 13.6 ± 0.6
CCSSCc1ccc(C(F)(F)F)cc1 → CCSSCC1=C=CC(C(F)(F)F)=CC1: 111.2 ± 1.1, 74.7 ± 1.1